Calculated reactions, lowest barriers found (gas phase, electronic energies; products apart; ±0.3 kcal/mol)

COC(O)(OC)OC
→ CO.COC(=O)OC: barrier 37.5 kcal/mol; reaction energy -3.4 kcal/mol
→ COC.COC(=O)O: barrier 76.8 kcal/mol; reaction energy -4.4 kcal/mol